Loss of isocyanic acid, calculated (electronic energies, gas phase; products apart; closed-shell steps only; machine-learned potential)

(reaction energy, barrier; eV)
NC(=O)C(=O)C(=O)C1C=CN1>>N=C=O.O=C=C(O)C1C=CN1  +1.43 ± 0.03  2.57 ± 0.03
N#C/C=C/C(N)=O>>C=CC#N.N=C=O  +0.74 ± 0.02  3.58 ± 0.02
N#CCC(C(N)=O)c1ccccc1>>N#CCCc1ccccc1.N=C=O  +0.73 ± 0.04  3.78 ± 0.04
NC(=O)C(c1ccccc1)C(F)(F)F>>FC(F)(F)/C=C1/C=CC=CC1.N=C=O  +1.95 ± 0.04  3.18 ± 0.04
COCC(C(N)=O)c1ccccc1>>COCCc1ccccc1.N=C=O  +0.72 ± 0.04  3.78 ± 0.04
NC(=O)C(c1ccccc1)c1ccncc1>>N=C=O.c1ccc(Cc2ccncc2)cc1  +0.63 ± 0.05  3.69 ± 0.05
NC(=O)C(c1ccccc1)C(F)(F)F>>FC(F)(F)Cc1ccccc1.N=C=O  +0.48 ± 0.04  3.71 ± 0.04
NC(=O)C(O)c1ccccc1>>N=C=O.OCc1ccccc1  +0.90 ± 0.03  3.87 ± 0.03
CC(=O)OC(C(N)=O)c1ccccc1>>CC(=O)O/C=C1\C=CC=CC1.N=C=O  +2.01 ± 0.04  3.09 ± 0.05
CS(=O)(=O)C(C(N)=O)c1ccccc1>>CS(=O)(=O)Cc1ccccc1.N=C=O  +0.64 ± 0.04  3.34 ± 0.04
NC(=O)C(N)c1ccccc1>>N=C=O.NCc1ccccc1  +0.82 ± 0.03  3.78 ± 0.03
NC(=O)C(c1ccccc1)c1ccccc1>>N=C=O.c1ccc(Cc2ccccc2)cc1  +0.67 ± 0.05  3.75 ± 0.05